Easiest reactions found, calculated (gas phase, no zero-point energy; products apart; closed-shell steps only)

From Cl/C=N\C1=COC1
- C#[N+]/C(=C/[O-])CCl: barrier 38 ± 1 kcal/mol, energy change +3 ± 1 kcal/mol
- Cl[C@H]1N=C2CO[C@H]21: barrier 63 ± 1 kcal/mol, energy change +42 ± 1 kcal/mol  (ring closure (ring of 4))
- C#C/N=C\Cl.C=O: barrier 66 ± 1 kcal/mol, energy change +26 ± 1 kcal/mol  (retro-[2+2] cycloaddition)

From CN(C)C1CCC(Cl)=N1
- CNC.ClC1=CCC=N1: barrier 48 ± 1 kcal/mol, energy change +25 ± 1 kcal/mol  (loss of dimethylamine)
- C=NC.ClC1CCC=N1: barrier 50 ± 1 kcal/mol, energy change +21 ± 1 kcal/mol
- CNC.ClC1=NC=CC1: barrier 65 ± 1 kcal/mol, energy change +23 ± 1 kcal/mol  (loss of dimethylamine)
- CN(C)C1=[NH+][C-](Cl)CC1: barrier 78 ± 1 kcal/mol, energy change +40 ± 1 kcal/mol  ([1,2] hydrogen shift)
- C=CC(Cl)/N=C/N(C)C: barrier 84 ± 1 kcal/mol, energy change +12 ± 1 kcal/mol
- C=C(Cl)/N=C(\C)N(C)C: barrier 94 ± 2 kcal/mol, energy change +9 ± 1 kcal/mol
- CN(C)C1CN=C(Cl)C1: barrier 116 ± 2 kcal/mol, energy change +3 ± 1 kcal/mol

From CCN1[C@H](C)S[C@H]1C
- C/C=N/CC.CC=S: barrier 62 ± 2 kcal/mol, energy change +14 ± 1 kcal/mol  (retro-[2+2] cycloaddition)
- C=CSC(C)NCC: barrier 69 ± 1 kcal/mol, energy change +2 ± 1 kcal/mol
- C=C.C[C@H]1N[C@H](C)S1: barrier 74 ± 1 kcal/mol, energy change +23 ± 1 kcal/mol  (loss of ethylene)